Isomers, calculated energies in kcal/mol (gas phase, no zero-point energy; best shapes found; ±0.6 kcal/mol)

O=C(O)CC(=O)OC1C=CC=CC1=O < O=C(O)CC(=O)OOc1ccccc1 < O=C(O)C[C@]12OOC3=C[C@H](C=C[C@H]31)O2
0.0, 41.3, 110.2

---

N/N=C(\S)CCC=O < N=NC1(S)CCCO1 < NSC1=NOCCC1 < N=NC(=S)CCCO < N/[N+]([O-])=C1/CCCS1 < NN1OCCCC1=S < NN1OCCC=C1S < NCCCC(=S)N=O
0.0, 10.6, 18.0, 19.2, 27.5, 29.1, 39.9, 40.4

---

CO/C(N)=C/C(C)(C)N < CO/C=C(\N)C(C)(C)N < CO/C(N)=[C-]/C(C)(C)[NH3+]
0.0, 7.6, 69.4

---

CNC(C)CC=C(C)C < CNC(C)(C)C=C(C)C < C=CC(C)C(C)(C)NC < CNC(C)(C)[C@H]1C[C@@H]1C
0.0, 0.5, 3.0, 7.1